Easiest reactions found, calculated (electronic energies, gas phase; reactants and products apart; closed-shell steps only)

{
  "reactant": "O=C=[N+]=C1[BH-]2CC21",
  "reactions_kcal_mol": [
    {
      "product": "O=C=N[C@]12B[C@H]1C2",
      "barrier": 88,
      "reaction_energy": 15,
      "error": 1
    }
  ]
}

{
  "reactant": "CCOC1(C)[OH+][BH-]1C",
  "reactions_kcal_mol": [
    {
      "product": "C.CBC(=O)OCC",
      "barrier": 72,
      "reaction_energy": -6,
      "error": 1,
      "type": "loss of methane"
    }
  ]
}

{
  "reactant": "C=C(C)[C@](C)(Cl)[C@@H](CC)CCl",
  "reactions_kcal_mol": [
    {
      "product": "C=C(C)C(=C)C(CC)CCl.Cl",
      "barrier": 46,
      "reaction_energy": 14,
      "error": 1,
      "type": "loss of hydrogen chloride"
    },
    {
      "product": "C=C(C)C(C)(Cl)C(=C)CC.Cl",
      "barrier": 59,
      "reaction_energy": 15,
      "error": 1,
      "type": "loss of hydrogen chloride"
    },
    {
      "product": "C=C(C)C(C)(Cl)/C=C/C.CCl",
      "barrier": 91,
      "reaction_energy": 20,
      "error": 2,
      "type": "loss of chloromethane"
    },
    {
      "product": "CC[C@H]1[C@H](Cl)C[C@H](C)[C@]1(C)Cl",
      "barrier": 98,
      "reaction_energy": -21,
      "error": 1
    }
  ]
}

{
  "reactant": "C=C=C=CC1CN=C1C",
  "reactions_kcal_mol": [
    {
      "product": "C=C=C=C/C=C(\\C)N=C",
      "barrier": 29,
      "reaction_energy": -5,
      "error": 1,
      "type": "ring opening"
    },
    {
      "product": "C=C=C=C/C=C(/C)N=C",
      "barrier": 35,
      "reaction_energy": -5,
      "error": 1,
      "type": "ring opening"
    },
    {
      "product": "CC#C[C@H]1[C@H]2N=C(C)[C@@H]12",
      "barrier": 74,
      "reaction_energy": 8,
      "error": 2
    }
  ]
}

{
  "reactant": "C#CC1CC=N1.C=C1NC1=C",
  "reactions_kcal_mol": [
    {
      "product": "C#C[C@H]1C[C@H](CC2=NC2=C)N1",
      "barrier": 13,
      "reaction_energy": -30,
      "error": 1,
      "type": "addition"
    },
    {
      "product": "C=C1N=C1CC(=C)C1CC=N1",
      "barrier": 23,
      "reaction_energy": -46,
      "error": 1,
      "type": "addition"
    },
    {
      "product": "C#CC1=N[C@H](C[C@H]2NC2=C)C1",
      "barrier": 33,
      "reaction_energy": -39,
      "error": 1,
      "type": "addition"
    },
    {
      "product": "C1=NC(C2=CCC3=C(C2)N3)C1",
      "barrier": 33,
      "reaction_energy": -30,
      "error": 1,
      "type": "[4+2] cycloaddition"
    },
    {
      "product": "C#C[C@H]1C[C@@H]2CC3=C(CN21)N3",
      "barrier": 34,
      "reaction_energy": -5,
      "error": 1,
      "type": "[4+2] cycloaddition"
    }
  ]
}

{
  "reactant": "C=C1C(CC)=C(C)C1C",
  "reactions_kcal_mol": [
    {
      "product": "C=C1[C@H](C)[C@H]2C[C@@]12CC",
      "barrier": 70,
      "reaction_energy": 11,
      "error": 1
    },
    {
      "product": "CC[C@]12C[C@H]1C(C)=C2C",
      "barrier": 80,
      "reaction_energy": 19,
      "error": 2
    },
    {
      "product": "C=C1[C@]2(C)[C@@H](C)[C@]12CC",
      "barrier": 82,
      "reaction_energy": 25,
      "error": 2
    },
    {
      "product": "C=C1[C@H](C)[C@H](C)C12CC2",
      "barrier": 84,
      "reaction_energy": 11,
      "error": 2
    },
    {
      "product": "CCC1=C(C)C(C)=C1C",
      "barrier": 85,
      "reaction_energy": 31,
      "error": 1,
      "type": "[1,5] hydrogen shift"
    },
    {
      "product": "C=CC(C)C(C)=C=CC",
      "barrier": 109,
      "reaction_energy": 11,
      "error": 1
    },
    {
      "product": "C#CC(C)/C(C)=C/CC",
      "barrier": 114,
      "reaction_energy": 14,
      "error": 1
    }
  ]
}